Calculated relative energies of isomers, kcal/mol (gas phase, no zero-point energy; best shapes found; from a machine-learned potential, ±0.5 kcal/mol)

C=C/C(Cl)=C\C < C=CC(=C)CCl < C=CC1(Cl)CC1 < C=C=C(Cl)CC < ClC1CC12CC2
0.0, 1.4, 10.7, 15.0, 24.9

---

[BH3-][NH2+]CS(C)(=O)=O < CS1(=O)(O)[BH2-][NH2+]C1 < [BH3-][NH2+]CS(=C)(=O)O < [BH3-][NH2+]C=S(C)(=O)O
0.0, 41.5, 43.8, 46.5

---

C=CC(O)C(=N)C(N)=O < N=C1OCCC(O)C1=N < CCOC(=N)C(=N)C=O < N=C=C(N)OCCC=O < N=C1O[C@H]2C[C@H](O)[C-]1[NH2+]2 < N=C1O[C@H]2C[C@@H](O)[C-]1[NH2+]2
0.0, 6.9, 14.1, 47.1, 53.4, 61.1

---

N=C1CC(O)C1 < C=C1CNC1O < CC(O)C1=NC1 < NCC1=CC1O < O[C@H]1C[C@@]12CN2
0.0, 8.9, 18.8, 31.8, 32.8

---

CN1CN(C)[C@H](N)[C@H]1N < C=N[C@H](N)[C@@H](N)N(C)C < C=NCN(C)C(N)CN
0.0, 14.0, 15.4

---

CCC1=C(C)SCC1 < C/C=C(/CC)C(C)=S < C=C/C(CC)=C(/C)S
0.0, 16.8, 18.5